Calculated relative energies of isomers, kcal/mol (electronic energies, gas phase; best shapes found)

| isomer | energy |
|---|---|
| NC(=O)/C(N)=C\O | 0.0 |
| N/C(O)=C(\N)C=O | 5.6 ± 0.5 |
| N/C(=C\[O-])C([NH3+])=O | 30.4 ± 0.5 |

| isomer | energy |
|---|---|
| S/N=C/NCNS | 0.0 |
| SN/C=N/CNS | 2.4 ± 0.5 |
| SN/C=N\CNS | 5.0 ± 0.5 |
| [S-][NH2+]CN/C=N/S | 7.6 ± 0.5 |
| S=NCNCNS | 25.1 ± 2.1 |

| isomer | energy |
|---|---|
| CC#CCS/N=C(\C)C(F)Cl | 0.0 |
| CC#CCS/N=C(/C)C(F)Cl | 2.5 ± 2.1 |
| C=C=C(C)[C@](C)(N=S)[C@H](F)Cl | 22.3 ± 2.1 |

| isomer | energy |
|---|---|
| CC1=C(C)C(C)COC1 | 0.0 |
| C=C(C)/C(C)=C(/C)CO | 12.7 ± 0.4 |
| C=C(C)[C@H](C)[C@]1(C)CO1 | 21.0 ± 0.4 |

| isomer | energy |
|---|---|
| CCC[C@H](F)O[C@H](C)O | 0.0 |
| CCCC(F)OCCO | 9.9 ± 0.6 |
| CCC(F)COCCO | 19.3 ± 0.6 |

| isomer | energy |
|---|---|
| C/N=N/[C@H]1C(=O)[C@@H]1C | 0.0 |
| C=C=C(O)/C=N/NC | 1.0 ± 0.6 |
| C/N=N/C1C(C)=C1O | 13.3 ± 0.6 |

| isomer | energy |
|---|---|
| C=COC1C=C(C)NC1 | 0.0 |
| CC(=C=CCN)CC=O | 13.7 ± 0.6 |
| C=COC(C#CC)CN | 29.2 ± 0.6 |

| isomer | energy |
|---|---|
| CC(=O)[C@H]1CC[Si@H]1Br | 0.0 |
| CC1=C(Br)CC[SiH2]O1 | 7.2 ± 0.6 |
| CC(=O)C1(Br)CC[SiH2]1 | 37.3 ± 0.6 |

| isomer | energy |
|---|---|
| C[C@@H]1OCC(=O)S[C@]1(C)N | 0.0 |
| C[C@](N)(S)[C@@H]1CC(=O)CO1 | 5.4 ± 0.7 |
| C[C@H](OC=C=O)[C@@](C)(N)S | 39.1 ± 0.7 |
| C[C@H](OC=C=O)[C@@](C)([NH3+])[S-] | 55.8 ± 0.7 |

| isomer | energy |
|---|---|
| N#CC[C@H](O)C[C@@H](Br)CCl | 0.0 |
| N=C1C[C@H](O)C[C@@]1(Br)CCl | 0.8 ± 0.7 |
| C[C@H](O)C[C@](Br)(C#N)CCl | 6.5 ± 0.7 |
| CC(=N)C(Br)(CCl)CC=O | 7.9 ± 0.7 |
| CC(Br)(CCl)C(=N)CC=O | 9.8 ± 0.7 |
| C=C(N)C(Br)(CCl)CC=O | 13.6 ± 0.7 |